Loss of propene, calculated (gas phase, no zero-point energy; products apart; closed-shell steps only; machine-learned potential)

(reaction energy; kJ/mol)
C=C(C)C(C)(O)OC → C=CC.COC(C)=O: -6 ± 1
CCCOC(=O)C(=O)CC → C=CC.CCC(=O)C(=O)O: 57 ± 2
C=NC(C)C(C)C → C/C=N/C.C=CC: 94 ± 2
C=CCC(C)(F)CC → C=C(F)CC.C=CC: 109 ± 2
C=CCC(O)OC → C=CC.COC=O: 7 ± 1
CCCC(C)(N)C#COC → C=CC.COC=C=C(C)N: 46 ± 3
C=CCC(O)(CCN)OC → C=CC.COC(=O)CCN: -17 ± 3
C=CCC(O)(OC)OC → C=CC.COC(=O)OC: -30 ± 2
C=C(C)C(O)(CC)OC → C=CC.CCC(=O)OC: -5 ± 2
C=C(C)C(O)(CCl)OC → C=CC.COC(=O)CCl: 7 ± 3
C=C=C(C#CCl)OCCC → C=CC.C=CC(=O)C#CCl: -36 ± 3
C=CCC(C)(F)CC → C/C=C(\C)F.C=CC: 106 ± 2